Isomers, calculated energies in kcal/mol (gas phase, electronic energies; best shapes found; machine-learned potential, ±0.7 kcal/mol)

| isomer | energy |
|---|---|
| CC/N=C(/PO)C(C)NC | 0.0 |
| CCN/C(=P/OC)C(C)N | 2.7 |
| CCN1[C@@H]([C@H](C)N)P1OC | 3.4 |
| CC/N=C(/POC)C(C)N | 10.5 |
| CCN[C@@]1(POC)N[C@H]1C | 21.9 |